Easiest reactions found, calculated (electronic energies, gas phase; products apart; closed-shell steps only; ±0.5 kcal/mol)

Reactions of C=C[C@@H]1CP(CF)[C@@]1(C)N

| product | barrier (kcal/mol) | reaction energy (kcal/mol) |
|---|---|---|
| C/C=C/CP(CF)C(C)=N | 48 | -5 |
| C=C(N)P(CF)C/C=C/C | 49 | -4 |
| C=CCCP(CF)C(C)=N | 86 | -1 |

Reactions of C=CC(N)NO

| product | barrier (kcal/mol) | reaction energy (kcal/mol) |
|---|---|---|
| C/C=C\N.N=O | 50 | 27 |
| C=CC(=N)N.O | 62 | -38 |
| NC1CCON1 | 75 | -11 |
| C=CC(O)NN | 82 | -12 |